Calculated reaction energies (gas phase, no zero-point energy; machine-learned potential, ±0.5 kcal/mol)

reaction, reaction energy (kcal/mol)
CC1CN1C#CF>>C=CCN=C=CF  -31
CC1CN1C#CF>>C=CCNC#CF  -8
CC1CN1C#CF>>CC1=[N+](/[C-]=C/F)C1  +20
CC1CN1C#CF>>CC1C=[N+]1/[C-]=C/F  +23
CC1CN1C#CF>>C/C=C/N=C=CF  -37